Lowest calculated barriers found (gas phase, electronic energies; relative to separate molecules; products apart, ions in contact; closed-shell steps only)

**C=C1NC(C)=C(C)OP1N**

| product | barrier (kcal/mol) | reaction energy (kcal/mol) | kind |
|---|---|---|---|
| CC1=C(C)OP(=N)=C(C)N1 | 43.9 ± 0.7 | 27.2 ± 0.7 | [1,4] hydrogen shift |
| C=C(N/C(C)=C(/C)O)P=N | 58.3 ± 0.7 | 30.8 ± 0.7 |  |
| CC1=NC(C)=C(C)OP1N | 60.9 ± 0.7 | -6.6 ± 0.7 | [1,3] hydrogen shift |
| C=C1[NH2+]C(=C)P(N)O[C-]1C | 80.6 ± 0.7 | 71.2 ± 0.7 | [1,3] hydrogen shift |

---

**CCC/C(C=N)=C(/N)C(C)C**

| product | barrier (kcal/mol) | reaction energy (kcal/mol) | kind |
|---|---|---|---|
| C.C/C=C(N)\C(C=N)=C\CC | 99.4 ± 0.8 | 26.4 ± 0.8 | loss of methane |

---

**C/C=C(\C)C(N)(S)NCC**

| product | barrier (kcal/mol) | reaction energy (kcal/mol) | kind |
|---|---|---|---|
| C/C=C(C)/C(N)=[NH+]\CC.[SH-] | 18.0 ± 0.7 | 1.3 ± 0.7 | dissociation |
| CCN[C@]1(N)S[C@]1(C)CC | 50.5 ± 0.7 | -7.2 ± 0.7 |  |
| C/C=C\C.CCNC(=N)S | 84.3 ± 0.7 | 7.9 ± 0.7 |  |

---

**CC(=O)CCCCO**

| product | barrier (kcal/mol) | reaction energy (kcal/mol) | kind |
|---|---|---|---|
| C/C(O)=C\CCCO | 69.3 ± 0.3 | 11.7 ± 0.3 | [1,3] hydrogen shift |
| C=C(O)CCCCO | 69.4 ± 0.3 | 11.8 ± 0.3 | [1,3] hydrogen shift |
| C=CCCC(C)=O.O | 71.8 ± 0.3 | 11.5 ± 0.3 | loss of water |
| CCCCOC(C)=O | 71.9 ± 0.3 | -13.2 ± 0.3 |  |
| C=CCCO.CC=O | 79.7 ± 0.3 | 29.1 ± 0.3 | loss of acetaldehyde |
| C[C@]1(O)CCC[C@H]1O | 80.2 ± 0.3 | -6.0 ± 0.3 |  |
| C.O=C=CCCCO | 90.0 ± 0.3 | 26.6 ± 0.3 | loss of methane |
| C[C@]1(O)CC[C@@H]1CO | 92.2 ± 0.3 | 14.4 ± 0.3 |  |
| C=O.CCCC(C)=O | 92.2 ± 0.3 | 18.1 ± 0.3 | loss of formaldehyde |
| C=C=O.CCCCO | 92.5 ± 0.4 | 28.2 ± 0.3 | loss of ketene |
| CCCC(O)C(C)=O | 98.1 ± 0.3 | -4.4 ± 0.3 |  |

---

**C/C=C1/NCSC1CF**

| product | barrier (kcal/mol) | reaction energy (kcal/mol) | kind |
|---|---|---|---|
| C=N/C(=C/C)C(S)CF | 56.7 ± 0.6 | 15.3 ± 0.6 |  |
| CCC1=NCSC1CF | 63.6 ± 0.6 | -10.4 ± 0.6 | [1,3] hydrogen shift |
| C=C1SCN/C1=C/C.F | 65.8 ± 0.6 | 10.5 ± 0.6 | loss of hydrogen fluoride |
| C/C=C(\C=C\F)NCS | 65.9 ± 2.1 | 15.6 ± 0.7 |  |
| CC/C(=C/CF)NC=S | 73.1 ± 2.1 | -1.1 ± 0.7 |  |
| C=C/C(=C/CF)NCS | 75.3 ± 0.6 | 16.6 ± 0.6 |  |
| C/C=C1/[NH2+]CS[C-]1CF | 75.5 ± 0.6 | 51.1 ± 0.7 | hydrogen shift |
| C=CC1=CSCN1.CF | 78.5 ± 0.6 | 23.2 ± 0.6 | loss of fluoromethane |

---

**C=C/C(C)=C\S**

| product | barrier (kcal/mol) | reaction energy (kcal/mol) | kind |
|---|---|---|---|
| C/C=C(/C)C=S | 26.1 ± 0.4 | -2.8 ± 0.4 | [1,5] hydrogen shift |
| C/C=C(\C)C=S | 49.6 ± 0.4 | -4.3 ± 0.4 | [1,5] hydrogen shift |
| CC1(C=S)CC1 | 50.7 ± 2.0 | 5.4 ± 0.4 |  |
| CC1=CCC1S | 52.8 ± 0.5 | 8.7 ± 0.4 | ring closure (ring of 4) |

---

**ClC1(Br)C[SiH2]1.ClN(Br)SC1=COO1**

| product | barrier (kcal/mol) | reaction energy (kcal/mol) | kind |
|---|---|---|---|
| C=C(Cl)Br.ClN([SiH2]Br)SC1=COO1 | 5.4 ± 2.2 | -82.4 ± 1.0 |  |

---

**O=C=NC1=NCCC1=O**

| product | barrier (kcal/mol) | reaction energy (kcal/mol) | kind |
|---|---|---|---|
| O=C=CC/N=C/N=C=O | 80.4 ± 0.6 | 27.7 ± 0.6 |  |
| O=C/N=C1\N=CCC1=O | 96.3 ± 0.6 | 24.1 ± 0.6 | [1,5] hydrogen shift |
| C/C=N\C(=C=O)N=C=O | 101.4 ± 0.6 | 37.5 ± 0.6 |  |
| O=C=NC1=C(O)CC=N1 | 102.2 ± 0.6 | 12.3 ± 0.6 | [1,5] hydrogen shift |
| O=C1CC=NC12N=C2O | 102.6 ± 0.6 | 47.5 ± 0.6 |  |